Calculated relative energies of isomers, kcal/mol (gas phase, electronic energies; best shapes found; from a machine-learned potential, ±0.6 kcal/mol)

| isomer | energy |
|---|---|
| C=C(N)CC(C=O)N(C)C | 0 |
| C=C(N)CO/C=C/N(C)C | 17 |
| CN(C)/C=C/OCC1CN1 | 35 |

| isomer | energy |
|---|---|
| FC(F)(F)OC1C=CCO1 | 0 |
| C/C(=C\C=O)OC(F)(F)F | 0 |
| FC(F)(F)OC1C=COC1 | 2 |
| O=C[C@@H]1C[C@@H]1OC(F)(F)F | 12 |

| isomer | energy |
|---|---|
| C=C(Cl)C(F)C(=O)OC | 0 |
| C=CC(F)(Cl)C(=O)OC | 0 |
| COC(=O)[C@@]1(F)C[C@H]1Cl | 7 |
| COC1OCC(Cl)=C1F | 19 |
| C=C(Cl)/C(F)=C(\O)OC | 24 |
| CO[C@@]12OC[C@]1(Cl)[C@H]2F | 55 |

| isomer | energy |
|---|---|
| C/C(=C\C=O)C1CCC1 | 0 |
| O=C/C=C\CC1CCC1 | 4 |
| C1=CC(C2CCC2)CO1 | 5 |
| O=C[C@@H]1C[C@@H]1C1CCC1 | 9 |

| isomer | energy |
|---|---|
| N#CCC1=COCCC1 | 0 |
| C=C(CC#N)CCC=O | 5 |
| C=COCC(=C)CC#N | 22 |

| isomer | energy |
|---|---|
| C1CC2(CCO2)CNO1 | 0 |
| C=CC1(CNO)CCO1 | 14 |
| [O-][NH+]1CCC2(CCO2)C1 | 15 |
| [CH-]1C[OH+]C12CCONC2 | 90 |